Isomers, calculated energies in kcal/mol (gas phase, no zero-point energy; best shapes found; machine-learned potential)

C[C@]1(F)CC(F)(F)OC[C@@H]1N  0.0
C=C(C)C(N)COC(F)(F)F  16.2 ± 0.8
CC1(C)NC1COC(F)(F)F  24.4 ± 0.8

CC[SiH2]N  0.0
CC(N)[SiH3]  31.2 ± 0.3
CC([NH3+])[SiH2-]  75.9 ± 0.3

C=CCC(N)Cc1ccc(Cl)cc1  0.0
C=CC[C@H]1CC2=CC=C(Cl)C[C@H]2N1  21.5 ± 0.9
N[C@H]1CC2=C[C@@H]3C(Cl)=C[C@H]2C[C@@H]3C1  35.1 ± 0.9

NC(CCC(=O)O)c1ccc(Cl)cc1  0.0
N[C@H]1C[C@H](C(=O)O)[C@H]2C=C(Cl)CC=C12  17.7 ± 1.0
NC(CC=C(O)O)c1ccc(Cl)cc1  21.7 ± 1.0

NNC1=C(CO)[SiH2]OCC1  0.0
OC/C([SiH3])=C1/CC(O)NN1  27.9 ± 0.7
N/N=C(\CC=O)C([SiH3])CO  29.5 ± 0.7
NN/C(CC=O)=C(/[SiH3])CO  37.8 ± 0.7
O=CCC1(C([SiH3])CO)NN1  47.9 ± 0.7
NN[C@H](CC=O)[C@]1([SiH3])CO1  55.8 ± 0.7

C[C@H]1CC=C(S)[C@H]1Cl  0.0
C[C@@H]1C[C@H](C(=S)Cl)C1  17.7 ± 0.6
C[C@H]1CC[C@H]1C(=S)Cl  18.0 ± 0.6
C=CC(S)(Cl)/C=C/C  24.6 ± 0.6
C[C@H]1C[C@@H]2[C@H]1[C@]2(S)Cl  35.6 ± 0.6